Computed reactions and barriers (electronic energies, gas phase; reactants and products apart; ±0.6 kcal/mol)

FCCC[OH:1].[N+](#[CH:2])[O-:3] → FCCC[O:1]/[CH:2]=N\[OH:3] (addition): broken O1–H4; formed O1–C2, H4–O3; barrier 27.3 kcal/mol, ΔE = -27.4 kcal/mol

OCCCF.[N+](#[CH:1])[O-:2] → OCCCF.[N+](#[C-:1])[OH:2] (hydrogen shift, carried by another molecule): broken C1–H3; formed O2–H3; barrier 40.5 kcal/mol, ΔE = 14.7 kcal/mol

OC[CH2:1]CF.[N+](#[CH:2])[O-:3] → OC[CH:1](CF)/[CH:2]=N\[OH:3] (addition): broken C1–H4; formed C1–C2, H4–O3; barrier 47.4 kcal/mol, ΔE = -32.3 kcal/mol